Computed reactions, easiest found (gas phase, electronic energies; products apart, ions in contact)

# NC(O)(CF)Cc1ccc(F)cc1

| product | reaction energy (eV) | barrier (eV) |
|---|---|---|
| N.O=C(CF)Cc1ccc(F)cc1 | 0.54 ± 0.04 | 1.68 ± 0.04 |
| N=C(CF)Cc1ccc(F)cc1.O | 0.67 ± 0.04 | 2.42 ± 0.04 |
| N/C(=C/c1ccc(F)cc1)CF.O | 0.70 ± 0.04 | 2.54 ± 0.04 |
| [NH3+]C(O)([CH-]F)Cc1ccc(F)cc1 | 2.89 ± 0.04 | 3.19 ± 0.04 |
| Cc1ccc(F)cc1.NC(=O)CF | 0.02 ± 0.04 | 3.25 ± 0.04 |
| N[C@]1(CF)C[C@@H]2C=CC(F)=C[C@H]2O1 | 1.42 ± 0.04 | 3.74 ± 0.04 |

# CC(=O)OC[C@](N)(O)[C@@H]1CO1

| product | reaction energy (eV) | barrier (eV) |
|---|---|---|
| CC(=O)OCC(=O)C1CO1.N | 0.50 ± 0.03 | 1.81 ± 0.03 |
| C[C@]1(O)OC[C@@](N)([C@@H]2CO2)O1 | 0.17 ± 0.03 | 1.97 ± 0.03 |
| C[C@]1(O)N[C@@](O)([C@@H]2CO2)CO1 | 0.37 ± 0.03 | 2.08 ± 0.04 |
| CC(=O)OCC(=N)C1CO1.O | 0.64 ± 0.03 | 2.57 ± 0.03 |
| CC(=O)OCC(N)(O)CC=O | -0.91 ± 0.03 | 2.72 ± 0.09 |
| C=C=O.N[C@](O)(CO)[C@@H]1CO1 | 1.70 ± 0.03 | 3.48 ± 0.03 |

# NC(O)(Cc1ccc(C(F)(F)F)cc1)C(F)(F)F

| product | reaction energy (eV) | barrier (eV) |
|---|---|---|
| N.O=C(Cc1ccc(C(F)(F)F)cc1)C(F)(F)F | 0.73 ± 0.05 | 1.72 ± 0.05 |
| N=C(Cc1ccc(C(F)(F)F)cc1)C(F)(F)F.O | 0.73 ± 0.05 | 2.59 ± 0.06 |
| C=C1C=CC(C(F)(F)F)=CC1.N=C(O)C(F)(F)F | 2.09 ± 0.05 | 3.07 ± 0.05 |
| N[C@]1(C(F)(F)F)CC2=CC=C(C(F)(F)F)C[C@H]2O1 | 1.01 ± 0.06 | 3.73 ± 0.06 |
| O[C@]1(C(F)(F)F)C[C@]2(C=CC(C(F)(F)F)=CC2)N1 | 1.71 ± 0.06 | 3.82 ± 0.10 |

# CC(N)(O)Br

| product | reaction energy (eV) | barrier (eV) |
|---|---|---|
| Br.CC(N)=O | -0.08 ± 0.02 | 0.29 ± 0.02 |
| CC(=[NH2+])O.[Br-] | 0.04 ± 0.02 | 0.52 ± 0.02 |
| CC(=O)Br.N | 0.25 ± 0.02 | 1.66 ± 0.02 |